Easiest reactions found, calculated (electronic energies, gas phase; relative to separate molecules; closed-shell steps only; from a machine-learned potential)

CC#CC[C@@H](Br)[C@H]1CO1

| product | barrier (kJ/mol) | reaction energy (kJ/mol) |
|---|---|---|
| CC#CCC(Br)CC=O | 253 ± 9 | -93 ± 3 |
| CC#CCC(Br)C(C)=O | 263 ± 9 | -118 ± 3 |


C=CC(F)(F)F.FC1=NN2CC12

| product | barrier (kJ/mol) | reaction energy (kJ/mol) |
|---|---|---|
| CC(N1C(F)=C2CN21)C(F)(F)F | 279 ± 4 | 75 ± 4 |